Isomers by computed energy, kJ/mol (gas phase, electronic energies; best shapes found; from a machine-learned potential)

N=C1CPNCC1=O  0
N=CC12CN1PCO2  144 ± 2
N=C=C1CNPCO1  156 ± 2
C=PNCC(O)=C=N  166 ± 2
N=CC1=[O+]C[P-]NC1  205 ± 9